Lowest calculated barriers found (gas phase, electronic energies; reactants and products apart; closed-shell steps only)

COC(C=O)(C=O)C1CN1
→ C1=NC1.CO/C(C=O)=C/O: Ea = 46.0 ± 0.7 kcal/mol; ΔE = 28.5 ± 0.7 kcal/mol
→ [CH2-]/[NH+]=C\C(C=O)(C=O)OC: Ea = 50.5 ± 0.7 kcal/mol; ΔE = 18.3 ± 0.7 kcal/mol  (ring opening)
→ CO/C(C=O)=C\OCC=N: Ea = 57.9 ± 0.9 kcal/mol; ΔE = -3.3 ± 0.7 kcal/mol

---

CO[C@H]1C[C@](C)(N)C(=O)[C@@H]1C
→ CC1=CCC(C)(N)C1=O.CO: Ea = 59.3 ± 0.8 kcal/mol; ΔE = 10.2 ± 0.8 kcal/mol  (loss of methanol)
→ CO[C@@H](C[C@H](C)N)C(C)=C=O: Ea = 78.4 ± 0.8 kcal/mol; ΔE = 23.7 ± 0.8 kcal/mol
→ CO[C@@H](CC(C)=N)[C@@H](C)[C]O: Ea = 79.2 ± 0.8 kcal/mol; ΔE = 70.2 ± 0.8 kcal/mol
→ C=C[C@H](C[C@](C)(N)C=O)OC: Ea = 83.0 ± 0.8 kcal/mol; ΔE = 24.8 ± 0.8 kcal/mol
→ CO[C@@H](CC(C)=N)[C@@H](C)C=O: Ea = 87.6 ± 0.8 kcal/mol; ΔE = 16.6 ± 0.8 kcal/mol

---

CC/C(=N/P)SC
→ CCC#[N+][PH-].CS: Ea = 47.7 ± 0.5 kcal/mol; ΔE = 40.2 ± 0.5 kcal/mol  (loss of methanethiol)
→ C/C=C(\NP)SC: Ea = 66.4 ± 0.5 kcal/mol; ΔE = 5.2 ± 0.5 kcal/mol  ([1,3] hydrogen shift)

---

C=C1CC(F)(Br)NN1
→ Br.C=C1CC(F)=NN1: Ea = 27.8 ± 0.6 kcal/mol; ΔE = 7.7 ± 0.6 kcal/mol  (loss of hydrogen bromide)
→ Br.C=C1C=C(F)NN1: Ea = 31.6 ± 0.6 kcal/mol; ΔE = 16.6 ± 0.6 kcal/mol  (loss of hydrogen bromide)
→ C=C1CC(Br)=NN1.F: Ea = 48.1 ± 0.6 kcal/mol; ΔE = 2.6 ± 0.6 kcal/mol  (loss of hydrogen fluoride)
→ N=C(F)CC(=N)CBr: Ea = 49.0 ± 0.6 kcal/mol; ΔE = -23.8 ± 0.6 kcal/mol
→ C=C1C=C(Br)NN1.F: Ea = 49.6 ± 0.6 kcal/mol; ΔE = 10.6 ± 0.6 kcal/mol  (loss of hydrogen fluoride)
→ N=C(Br)CC(=N)CF: Ea = 67.6 ± 0.6 kcal/mol; ΔE = -17.8 ± 0.6 kcal/mol

---

C=C1C=CCO1.N=C(O)CO
→ CC1(NC(=O)CO)C=CCO1: Ea = 22.4 ± 0.8 kcal/mol; ΔE = -29.7 ± 0.8 kcal/mol  (addition)
→ CC1(/N=C(/O)CO)C=CCO1: Ea = 50.5 ± 0.8 kcal/mol; ΔE = -15.9 ± 0.8 kcal/mol  (addition)
→ OC[C@]1(O)CC2=C[C@H](CO2)N1: Ea = 51.4 ± 0.8 kcal/mol; ΔE = 26.6 ± 0.8 kcal/mol  ([4+2] cycloaddition)
→ OC[C@]1(O)CC2=C[C@@H](CO2)N1: Ea = 52.9 ± 0.8 kcal/mol; ΔE = 23.9 ± 0.8 kcal/mol  ([4+2] cycloaddition)

---

ClC1=NNC1.N/C=C(\S)CO
→ N=C[C@](S)(CO)[C@@]1(Cl)CNN1: Ea = 30.0 ± 0.8 kcal/mol; ΔE = -17.8 ± 0.8 kcal/mol  (addition)
→ N[C@H]([C@@H](S)CO)[C@]1(Cl)CN=N1: Ea = 30.6 ± 0.8 kcal/mol; ΔE = -17.8 ± 0.8 kcal/mol  (addition)
→ NC[C@](S)(CO)[C@@]1(Cl)CN=N1: Ea = 32.7 ± 0.8 kcal/mol; ΔE = -18.8 ± 0.8 kcal/mol  (addition)
→ N[C@H](/C(S)=C/O)[C@]1(Cl)CNN1: Ea = 34.0 ± 0.8 kcal/mol; ΔE = -19.7 ± 0.8 kcal/mol  (addition)

---

FCC1=CSC2(CC2)N1
→ FC/C(=C/[S-])[NH+]=C1CC1: Ea = 50.8 ± 0.7 kcal/mol; ΔE = 28.5 ± 0.6 kcal/mol  (ring opening)
→ FCC1=C[SH+]C2(CC2)[N-]1: Ea = 58.1 ± 0.6 kcal/mol; ΔE = 38.3 ± 0.6 kcal/mol  (hydrogen shift)
→ C=C1CSC=C(CF)N1: Ea = 59.9 ± 2.1 kcal/mol; ΔE = -18.8 ± 0.6 kcal/mol
→ C=C1C[C@H]2S[C@@]2(CF)N1: Ea = 78.7 ± 2.1 kcal/mol; ΔE = -17.2 ± 0.6 kcal/mol

---

CC(F)(CS)C(Cl)=C=O
→ C[C@]1(F)CSC(=O)[C@H]1Cl: Ea = 31.2 ± 0.7 kcal/mol; ΔE = -34.4 ± 0.6 kcal/mol
→ C[C@]1(F)CS[C@@]1(Cl)C=O: Ea = 39.8 ± 2.1 kcal/mol; ΔE = -8.9 ± 0.6 kcal/mol
→ C[C@]1(F)[C@H](S)[C@]1(Cl)C=O: Ea = 57.9 ± 2.1 kcal/mol; ΔE = 6.4 ± 0.6 kcal/mol
→ C=C(F)CS.OC#CCl: Ea = 75.5 ± 0.6 kcal/mol; ΔE = 60.0 ± 0.6 kcal/mol
→ CC(F)(S)CC(Cl)=C=O: Ea = 82.2 ± 0.6 kcal/mol; ΔE = 0.7 ± 0.6 kcal/mol